Easiest reactions found, calculated (gas phase, no zero-point energy; products in contact; from a machine-learned potential, ±1.8 kJ/mol)

# C[Si](C)(C)CC(=[OH+])CO

| product | reaction energy (kJ/mol) | barrier (kJ/mol) |
|---|---|---|
| C=C(O)C[OH+][Si](C)(C)C | -17 | 112 |
| C[Si](C)(C)/C=C(\[OH2+])CO | +129 | 301 |
| C[Si](C)(C)C/C([OH2+])=C\O | +164 | 327 |

* * *

# COCC(=[OH+])Br

| product | reaction energy (kJ/mol) | barrier (kJ/mol) |
|---|---|---|
| C[OH+]CC(=O)Br | -4 | 13 |

* * *

# CC(=[OH+])C(F)(F)F

| product | reaction energy (kJ/mol) | barrier (kJ/mol) |
|---|---|---|
| CC(O)(F)[C+](F)F | +128 | 142 |
| C=C(O)[C+](F)F.F | +89 | 219 |
| FC(F)(F)C1C[OH+]1 | +103 | 231 |

* * *

# [OH+]=CCCCl

| product | reaction energy (kJ/mol) | barrier (kJ/mol) |
|---|---|---|
| OCC[CH+]Cl | +113 | 166 |
| C=CC=[OH+].Cl | +37 | 175 |
| [H][H].[OH+]=C/C=C\Cl | +127 | 301 |
| [H][H].[OH+]=C=CCCl | +259 | 320 |
| [H][H].[O+]#CCCCl | +111 | 362 |

* * *

# NCCC(=[OH+])CO

| product | reaction energy (kJ/mol) | barrier (kJ/mol) |
|---|---|---|
| C=O.[NH3+]CC[C]O | +159 | 180 |
| [NH3+]CCC(=O)CO | -119 | 250 |
| C=[NH2+].CC1(O)CO1 | +69 | 354 |

* * *

# O=CC(=[OH+])CS

| product | reaction energy (kJ/mol) | barrier (kJ/mol) |
|---|---|---|
| O=C1C[SH+]C1O | +14 | 45 |
| O=CC1([OH2+])CS1 | +49 | 141 |

* * *

# C[Si](C)(C)C(=[OH+])CCN

| product | reaction energy (kJ/mol) | barrier (kJ/mol) |
|---|---|---|
| C[Si](C)(C)/C(O)=C/C[NH3+] | -73 | 101 |

* * *

# CC(=[OH+])C(N)=O

| product | reaction energy (kJ/mol) | barrier (kJ/mol) |
|---|---|---|
| CC(=O)C(=[NH2+])O | -46 | 4 |
| CC(=[NH2+])O.[C-]#[O+] | -79 | 141 |
| CC=[OH+].N=C=O | +71 | 256 |
| CC(=[OH+])C(=N)O | +67 | 256 |